Computed barriers and reaction energies (gas phase, no zero-point energy; relative to separate molecules; products apart, ions in contact; closed-shell steps only; from a machine-learned potential)

reactant: OC#CC(F)C1=C[NH:1][O:2]1
product: OC#CC(F)C(C=[NH:1])=[O:2]
bonds: broken N1–O2
reaction energy: -60.2 ± 0.6 kcal/mol
barrier: 18.2 ± 0.7 kcal/mol

reactant: FC([C:2]#C[OH:1])[C:3]1=[CH:4]NO1
product: F[C@@H]1[C:2](=C=[O:1])[C@@:3]12ON[CH2:4]2
bonds: broken O1–H5; formed C2–C3, C4–H5
reaction energy: -17.4 ± 0.6 kcal/mol
barrier: 30.9 ± 0.7 kcal/mol

reactant: C(#C[CH:2](C1=CNO1)[F:3])[OH:1]
product: C(=C=[CH:2]C1=CNO1)=[O:1].[FH:3]
bonds: broken O1–H4, C2–F3; formed F3–H4
reaction energy: -14.2 ± 0.6 kcal/mol
barrier: 45.6 ± 0.7 kcal/mol

reactant: FC(C1=CNO1)[C:2]#C[OH:1]
product: FC(C1=CNO1)[CH:2]=C=[O:1]
bonds: broken O1–H3; formed C2–H3
reaction energy: -34.7 ± 0.6 kcal/mol
barrier: 60.3 ± 0.6 kcal/mol

reactant: OC#CC(F)[C:1]1=[CH:2]NO1
product: OC#C[C@@H](F)[C@H:1]1ON[C:2]1
bonds: broken C2–H3; formed C1–H3
reaction energy: +25.2 ± 0.6 kcal/mol
barrier: 60.9 ± 0.6 kcal/mol


reactant: C1C[CH2:3]C12NO2.CC(N=[CH2:1])=[C:2]=N
product: C/C(=N/[CH3:1])[C:2](=N)[C@@H:3]1CC[C@]12NO2
bonds: broken C3–H4; formed C1–H4, C2–C3
reaction energy: -38.7 ± 0.8 kcal/mol
barrier: 50.9 ± 0.8 kcal/mol


reactant: C/N=C(\N)C[C:1](C)([NH2:2])[O:3]CO
product: C/N=C(\N)C[C:1](C)=[NH:2].OC[OH:3]
bonds: broken C1–O3, N2–H4; formed O3–H4
reaction energy: +14.1 ± 0.8 kcal/mol
barrier: 42.5 ± 0.8 kcal/mol

reactant: C/N=C(\N)CC(C)(N)[O:1][CH2:2][OH:3]
product: C/N=C(\N)CC(C)(N)[OH:1].[CH2:2]=[O:3]
bonds: broken O1–C2, O3–H4; formed O1–H4
reaction energy: +13.8 ± 0.8 kcal/mol
barrier: 45.2 ± 0.8 kcal/mol

reactant: CC(N)(OCO)[CH2:2]/C(N)=[N:1]/C
product: CC(N)(OCO)/[CH:2]=C(\N)[NH:1]C
bonds: broken C2–H3; formed N1–H3
reaction energy: +13.1 ± 0.8 kcal/mol
barrier: 64.2 ± 0.8 kcal/mol

reactant: C/N=C(\N)C[C:1](OCO)([CH3:2])[NH2:3]
product: C/N=C(\N)C[C:1](OCO)=[CH2:2].[NH3:3]
bonds: broken C1–N3, C2–H4; formed N3–H4
reaction energy: +21.5 ± 0.8 kcal/mol
barrier: 75.1 ± 0.8 kcal/mol


reactant: CC(=[O:1])[C@:2]1(Br)C[C@@H:3]1[NH2:4]
product: C/C([OH:1])=[C:2](\Br)C[CH:3]=[NH:4]
bonds: broken C2–C3, N4–H5; formed O1–H5
reaction energy: -1.7 ± 0.6 kcal/mol
barrier: 13.1 ± 0.6 kcal/mol

reactant: CC(=[O:1])[C@:2]1(Br)C[C@@H:3]1N
product: CC1=[C:2](Br)C[CH:3](N)[O:1]1
bonds: broken C2–C3; formed O1–C3
reaction energy: -10.1 ± 0.6 kcal/mol
barrier: 30.1 ± 0.6 kcal/mol

reactant: CC(=O)[C@:1]1([Br:2])[CH2:3][C@@H:4]1N
product: CC(=O)[C:1](=[CH2:3])[CH:4](N)[Br:2]
bonds: broken C1–Br2, C3–C4; formed Br2–C4
reaction energy: -11.1 ± 0.6 kcal/mol
barrier: 32.4 ± 0.6 kcal/mol

reactant: C[C:1]([C@]1(Br)C[C@@H]1[NH2:3])=[O:2]
product: C[C@:1]1([OH:2])[C@]2(Br)C[C@@H]2[NH:3]1
bonds: broken N3–H4; formed C1–N3, O2–H4
reaction energy: +21.4 ± 0.6 kcal/mol
barrier: 57.8 ± 0.6 kcal/mol

reactant: N[C@H]1C[C@@]1(Br)C([CH3:1])=[O:2]
product: N[C@H]1C[C@@]1(Br)C(=[CH2:1])[OH:2]
bonds: broken C1–H3; formed O2–H3
reaction energy: +12.2 ± 0.6 kcal/mol
barrier: 73.5 ± 0.6 kcal/mol


reactant: CC1=C[C@@H](Br)[C@@:1]2(F)[C:2](=O)[O:3][C@@H:4]12
product: CC1=CC(Br)[C:1](F)=[CH:4]1.O=[C:2]=[O:3]
bonds: broken C1–C2, O3–C4
reaction energy: -16.9 ± 0.8 kcal/mol
barrier: 37.3 ± 0.8 kcal/mol


reactant: CC[C@]1(N)[C@@H]2C[C@H:2](N[C:1]1=O)[S:3]2
product: CC[C@]1(N)[C@@H]2C[CH:2]=[NH+][C@@:1]1([O-])[S:3]2
bonds: broken C2–S3; formed C1–S3
reaction energy: +34.4 ± 0.8 kcal/mol
barrier: 35.8 ± 0.8 kcal/mol

reactant: CC[C@@]1(N)C(=[O:1])[NH:2][C@H]2C[C@@H]1S2
product: CC[C@@]1(N)C([OH:1])=[N:2][C@H]2C[C@@H]1S2
bonds: broken N2–H3; formed O1–H3
reaction energy: +10.8 ± 0.8 kcal/mol
barrier: 49.5 ± 0.8 kcal/mol

reactant: CC[C@@]1(N)C(=O)[NH:1][C@H:2]2C[C@@H]1[S:3]2
product: CC[C@@]1(N)C(=O)[N:1]=[CH:2]C[C@@H]1[SH:3]
bonds: broken N1–H4, C2–S3; formed S3–H4
reaction energy: +6.4 ± 0.8 kcal/mol
barrier: 59.4 ± 0.8 kcal/mol

reactant: CC[C@@]1(N)C(=O)N[C@H:1]2[CH2:2][C@@H:3]1[S:4]2
product: CCC(N)(C(=O)N[CH:1]=[S:4])[CH:3]=[CH2:2]
bonds: broken C1–C2, C3–S4
reaction energy: +9.8 ± 0.8 kcal/mol
barrier: 63.3 ± 0.8 kcal/mol


reactant: CN1C(=O)[CH2:3][B:1]1[OH:2]
product: CN(C(=O)[CH3:3])[B:1]=[O:2]
bonds: broken B1–C3, O2–H4; formed C3–H4
reaction energy: -0.8 ± 0.5 kcal/mol
barrier: 59.6 ± 0.5 kcal/mol

reactant: C[N:1]1[B:2](O)[CH2:3][C:4]1=O
product: C[N:1]=[B:2]O.O=[C:4]=[CH2:3]
bonds: broken N1–C4, B2–C3
reaction energy: +56.0 ± 0.5 kcal/mol
barrier: 65.5 ± 0.5 kcal/mol

reactant: C[N:1]1B(O)[CH2:2][C:3]1=O
product: C[NH:1]B(O)[CH:2]=[C:3]=O
bonds: broken N1–C3, C2–H4; formed N1–H4
reaction energy: +3.1 ± 0.5 kcal/mol
barrier: 74.8 ± 0.5 kcal/mol

reactant: C[N:1]1B(O)[CH2:2]C1=O
product: C[NH+:1]1B(O)[CH:2]=C1[O-]
bonds: broken C2–H3; formed N1–H3
reaction energy: +25.9 ± 0.5 kcal/mol
barrier: 84.3 ± 0.5 kcal/mol


reactant: C[CH:1]1C=C(C#CN(N)CN)[O:2]1
product: C/[CH:1]=C/C(C#CN(N)CN)=[O:2]
bonds: broken C1–O2
reaction energy: -26.1 ± 0.8 kcal/mol
barrier: 26.9 ± 0.8 kcal/mol

reactant: CC1C=C(C#C[N:1](N)[CH2:2][NH2:3])O1
product: CC1C=C(C#C[NH:1]N)O1.[CH2:2]=[NH:3]
bonds: broken N1–C2, N3–H4; formed N1–H4
reaction energy: +23.6 ± 0.8 kcal/mol
barrier: 59.6 ± 0.8 kcal/mol

reactant: C[CH:1]1[CH:2]=[C:3](C#CN(N)CN)[O:4]1
product: C[CH:1]=[O:4].NCN(N)C#C[C:3]#[CH:2]
bonds: broken C1–C2, C3–O4
reaction energy: +14.7 ± 0.8 kcal/mol
barrier: 61.2 ± 0.8 kcal/mol


reactant: C[CH:1]1N=C[N:2]1C
product: C/[CH:1]=N/C=[N:2]/C
bonds: broken C1–N2
reaction energy: -12.1 ± 0.4 kcal/mol
barrier: 22.4 ± 0.4 kcal/mol

reactant: C[CH:1]1[N:2]=[CH:3][N:4]1C
product: C/[CH:1]=[N:4]/C.[N:2]#[CH:3]
bonds: broken C1–N2, C3–N4
reaction energy: -2.8 ± 0.4 kcal/mol
barrier: 53.9 ± 2.0 kcal/mol


reactant: C/C=C(\CC[SiH2:1]N)[C:2](C)=[O:3]
product: C/C=C1\CC[Si@H:1](N)[O:3][C@@H:2]1C
bonds: broken Si1–H4; formed Si1–O3, C2–H4
reaction energy: -33.5 ± 0.7 kcal/mol
barrier: 33.4 ± 0.7 kcal/mol

reactant: C/C=C(\CC[SiH2]N)C([CH3:1])=[O:2]
product: C/C=C(\CC[SiH2]N)C(=[CH2:1])[OH:2]
bonds: broken C1–H3; formed O2–H3
reaction energy: +14.9 ± 0.7 kcal/mol
barrier: 69.7 ± 0.7 kcal/mol


reactant: C[C:1]1=C([SH:2])SC1.O=[C:3]=[C:4]1NCS1
product: C[C@@:1]1([C:3](=O)[C@@H:4]2NCS2)CSC1=[S:2]
bonds: broken S2–H5; formed C1–C3, H5–C4
reaction energy: -56.5 ± 0.9 kcal/mol
barrier: 12.4 ± 0.8 kcal/mol

reactant: CC1=[C:1]([SH:2])[S:3]C1.O=[C:4]=[C:5]1NCS1
product: CC(C[S:3][C:4](=O)[CH:5]1NCS1)=[C:1]=[S:2]
bonds: broken C1–S3, S2–H6; formed S3–C4, H6–C5
reaction energy: -44.0 ± 0.8 kcal/mol
barrier: 12.5 ± 0.8 kcal/mol

reactant: CC1=C([SH:1])SC1.O=[C:2]=C1SC[NH:3]1
product: CC1=C([SH:1])SC1.O=[CH:2]C1=[N:3]CS1
bonds: broken S1–H4, N3–H5; formed S1–H5, H4–C2
reaction energy: -25.1 ± 0.8 kcal/mol
barrier: 15.4 ± 2.2 kcal/mol

reactant: O=[C:2]=C1NCS1.SC1=C([CH3:1])CS1
product: [O-]/[CH:2]=C1\NCS1.[SH+]=C1SCC1=[CH2:1]
bonds: broken C1–H3; formed H3–C2
reaction energy: +3.9 ± 2.3 kcal/mol
barrier: 31.7 ± 2.2 kcal/mol


reactant: C/C(=C(\NO)C(Br)=[CH2:1])[OH:2]
product: CC(/C(NO)=C(/Br)[CH3:1])=[O:2]
bonds: broken O2–H3; formed C1–H3
reaction energy: -9.4 ± 0.6 kcal/mol
barrier: 23.4 ± 0.6 kcal/mol